Calculated reactions and barriers (gas phase, no zero-point energy; reactants and products apart; closed-shell steps only)

C[C@H]1[C@H](C)C[C@H:1]2[CH2:2][C@@:3]12C → C[C@H]1[C@H](C)C[C:1]([CH3:2])=[C:3]1C (rearrangement): broken C1-H4, C2-C3; formed C2-H4; ΔE -8.9 ± 0.4 kcal/mol, barrier 70.0 ± 2.0 kcal/mol

C[C@H]1[C@H](C)C[C@H:1]2[CH2:2][C@@:3]12C → C[C@H]1[C@H](C)C[C:1](=[CH2:2])[C@H:3]1C (rearrangement): broken C1-H4, C2-C3; formed C3-H4; ΔE -3.1 ± 0.4 kcal/mol, barrier 70.7 ± 2.0 kcal/mol


CO/C(=[CH:1]/C)[CH:2](O)[CH2:3][SH:4] → CO/C([CH2:1]C)=[CH:2]\O.[CH2:3]=[S:4] (fragmentation): broken C2-C3, S4-H5; formed C1-H5; ΔE 28.7 ± 0.6 kcal/mol, barrier 39.0 ± 0.6 kcal/mol

CO/[C:2](C(O)C[SH:3])=[CH:1]/C → CO[C@:2]1([CH2:1]C)[C@H](O)C[S:3]1 (rearrangement): broken S3-H4; formed C1-H4, C2-S3; ΔE -5.6 ± 0.6 kcal/mol, barrier 45.3 ± 0.6 kcal/mol

CO/[C:2](C(CS)[OH:3])=[CH:1]/C → CO[C@@:2]1([CH2:1]C)[C@H](CS)[O:3]1 (rearrangement): broken O3-H4; formed C1-H4, C2-O3; ΔE 8.5 ± 0.6 kcal/mol, barrier 63.4 ± 0.6 kcal/mol

C/C=C(/OC)[CH:1]([OH:2])[CH2:3]S → C/C=C(OC)\[CH:1]=[CH:3]\S.[OH2:2] (loss of water): broken C1-O2, C3-H4; formed O2-H4; ΔE 10.5 ± 0.6 kcal/mol, barrier 69.8 ± 0.6 kcal/mol

C/[CH:1]=[C:2](\C(O)CS)[O:3]C → C[C:1]#[C:2]C(O)CS.C[OH:3] (loss of methanol): broken C1-H4, C2-O3; formed O3-H4; ΔE 32.2 ± 0.6 kcal/mol, barrier 80.6 ± 0.6 kcal/mol

C/C=C(/OC)[CH:1]([OH:2])[CH2:3]S → C/C=C(/OC)[CH:1]=[O:2].S[CH3:3] (loss of methanethiol): broken C1-C3, O2-H4; formed C3-H4; ΔE 17.3 ± 0.6 kcal/mol, barrier 95.6 ± 0.6 kcal/mol


CNC(C)(F)F.ClC1=[C:2]([OH:1])[CH2:3]S1 → CNC(C)(F)F.ClC(S[CH3:3])=[C:2]=[O:1] (exchange): broken O1-H4, C2-C3; formed C3-H4; ΔE -1.1 ± 0.8 kcal/mol, barrier 49.1 ± 0.8 kcal/mol

CC(F)(F)[NH:2][CH3:1].O[C:3]1=[C:4](Cl)SC1 → CC(F)(F)[NH:2][C@@:3]1(O)CS[C@@:4]1(Cl)[CH3:1] (two become one): broken C1-N2; formed C1-C4, N2-C3; ΔE -32.2 ± 0.8 kcal/mol, barrier 75.7 ± 0.8 kcal/mol


C/[CH:1]=C(\N)C(=O)[OH:2] → C[CH2:1]C(=[NH2+])C(=O)[O-:2] ([1,4] hydrogen shift): broken O2-H3; formed C1-H3; ΔE 15.1 ± 0.5 kcal/mol, barrier 39.4 ± 0.5 kcal/mol

C/[CH:1]=C(\N)C(O)=[O:2] → C[CH:1]1C(N)=C(O)[O:2]1 (ring closure (ring of 4)): formed C1-O2; ΔE 46.8 ± 0.5 kcal/mol, barrier 65.1 ± 0.5 kcal/mol

C/[CH:1]=C(/C(=O)O)[NH2:2] → C[CH2:1]C(C(=O)O)=[NH:2] ([1,3] hydrogen shift): broken N2-H3; formed C1-H3; ΔE 0.3 ± 0.5 kcal/mol, barrier 76.2 ± 0.5 kcal/mol


CC(C1CC1)([SiH2:1]C)[SH:2] → C[C@]1(C2CC2)[Si@@H:1](C)[S:2]1.[H:3][H:4] (loss of hydrogen): broken Si1-H3, S2-H4; formed Si1-S2, H3-H4; ΔE 12.7 ± 0.6 kcal/mol, barrier 57.6 ± 0.6 kcal/mol

C[SiH2][C:1](C1CC1)([CH3:2])[SH:3] → C[SiH2][C:1](C1CC1)=[CH2:2].[SH2:3] (loss of hydrogen sulfide): broken C1-S3, C2-H4; formed S3-H4; ΔE 20.6 ± 0.6 kcal/mol, barrier 65.3 ± 0.7 kcal/mol

C[SiH2][C:1](C)([SH:2])[CH:3]1C[CH2:4]1 → C[SiH2][C@@:1]1(C)[C@H:3]([SH:2])C[CH2:4]1 (rearrangement): broken C1-S2, C3-C4; formed C1-C4, S2-C3; ΔE -2.6 ± 0.6 kcal/mol, barrier 67.4 ± 2.1 kcal/mol

C[SiH2:1][C:2](C)(C1CC1)[SH:3] → C[C:2](C1CC1)=[S:3].C[SiH3:1] (fragmentation): broken Si1-C2, S3-H4; formed Si1-H4; ΔE 21.6 ± 0.6 kcal/mol, barrier 80.3 ± 0.6 kcal/mol

C[SiH2][C:1](C1CC1)([CH3:2])[SH:3] → C[SiH2][C:1](C1CC1)=[S:3].[CH4:2] (loss of methane): broken C1-C2, S3-H4; formed C2-H4; ΔE 14.6 ± 0.6 kcal/mol, barrier 81.6 ± 2.1 kcal/mol


CC=C=[C:1]([Cl:2])[CH:3]1C[SiH2:4]1 → CC=C=[C:1]=[CH:3]C[SiH2:4][Cl:2] (rearrangement): broken C1-Cl2, C3-Si4; formed Cl2-Si4; ΔE -40.5 ± 0.6 kcal/mol, barrier 33.5 ± 0.6 kcal/mol

C[CH:1]=C=C(Cl)[CH:2]1C[SiH2:3]1 → C[C:1]#C/C(Cl)=[CH:2]/C[SiH3:3] (rearrangement): broken C1-H4, C2-Si3; formed Si3-H4; ΔE -12.9 ± 0.6 kcal/mol, barrier 43.1 ± 0.6 kcal/mol

C(=C[CH3:1])=[C:2](C1C[SiH2]1)[Cl:3] → C(C=[CH2:1])#[C:2]C1C[SiH2]1.[ClH:3] (loss of hydrogen chloride): broken C1-H4, C2-Cl3; formed Cl3-H4; ΔE 15.9 ± 0.6 kcal/mol, barrier 44.4 ± 0.7 kcal/mol

C[CH:1]=C=[C:2](Cl)[CH:3]1[SiH2][CH2:4]1 → C[CH2:1]C#[C:2]Cl.[SiH2]1[CH:3]=[CH:4]1 (fragmentation): broken C2-C3, C4-H5; formed C1-H5; ΔE 38.7 ± 0.6 kcal/mol, barrier 63.4 ± 0.6 kcal/mol


C1SCC1=[C:2]=[CH2:1].N/[C:3](C=O)=C/[SH:4] → N[C:3](C=O)(C=[S:4])[C:2](=C1CSC1)[CH3:1] (addition): broken S4-H5; formed C1-H5, C2-C3; ΔE -30.2 ± 0.8 kcal/mol, barrier 23.6 ± 0.8 kcal/mol

C=[C:1]=[C:2]1CSC1.N/[C:3](C=O)=C/[SH:4] → C=[CH:1][C:2]1([C:3](N)(C=O)C=[S:4])CSC1 (addition): broken S4-H5; formed C1-H5, C2-C3; ΔE -28.5 ± 0.8 kcal/mol, barrier 25.8 ± 0.8 kcal/mol

C=[C:1]=[C:2]1CSC1.N/[C:3](C=O)=C/[SH:4] → C=[C:1]([CH:2]1CSC1)[C:3](N)(C=O)C=[S:4] (addition): broken S4-H5; formed C1-C3, C2-H5; ΔE -27.8 ± 0.8 kcal/mol, barrier 28.2 ± 0.8 kcal/mol


C/N=C(C[CH:2]=[CH2:1])/C([NH2:3])=[CH:4]/S → C/N=C1\C[C@@H:2]([CH3:1])[C@@H:4](S)C1=[NH:3] (rearrangement): broken N3-H5; formed C1-H5, C2-C4; ΔE -17.6 ± 0.7 kcal/mol, barrier 51.8 ± 0.7 kcal/mol

C/N=C([CH2:2]C=[CH2:1])/[C:3](N)=[CH:4]/S → C/N=C1\[CH:2]=C[CH2:1][C:3]1(N)[CH2:4]S (rearrangement): broken C2-H5; formed C1-C3, C4-H5; ΔE -13.2 ± 0.7 kcal/mol, barrier 55.9 ± 0.7 kcal/mol

C/N=C(C[CH:2]=[CH2:1])/C([NH2:3])=[CH:4]/S → C/N=C1\C[CH2:2][CH2:1][CH:4](S)C1=[NH:3] (rearrangement): broken N3-H5; formed C1-C4, C2-H5; ΔE -17.4 ± 0.7 kcal/mol, barrier 56.6 ± 0.7 kcal/mol